Calculated reactions (gas phase, electronic energies; relative to separate molecules; machine-learned potential, ±0.7 kcal/mol)

**C=CCC1CS1.CC(=O)O**

| product | barrier (kcal/mol) | kind |
|---|---|---|
| CC(=O)O[C@@H](C)C[C@@H]1CS1 | 32 | addition |
| CC(=O)OCCCC1CS1 | 39 | addition |
| CC(O)(O)C/C=C/C1CS1 | 43 | addition |